Isomers by computed energy, kcal/mol (electronic energies, gas phase; best shapes found)

C=C/C=C(/Cl)CNC(C)=O  0.0
CC(=O)N/C=C(\Cl)C1CC1  4.1 ± 0.7
CC1=NCC(Cl)(C2CC2)O1  6.7 ± 0.7
C/C(O)=N\C=C(/Cl)C1CC1  19.1 ± 0.7
C=C(O)N/C=C(\Cl)C1CC1  29.4 ± 0.7

N/C=C\C=C\Cl  0.0
N=C/C=C\CCl  1.9 ± 0.4
N=C[C@H]1C[C@@H]1Cl  8.5 ± 0.4

F[B-](F)(F)/[O+]=C\CS  0.0
F[B-](F)(F)[OH+]CC=S  6.9 ± 0.6
FB(F)OCC(F)S  11.0 ± 0.6
FCC(S)OB(F)F  12.0 ± 0.6
F[B-](F)(F)[O+]1CC1S  21.9 ± 0.6

C=C(C)/C=C/C(F)F  0.0
C=CC/C=C/C(F)F  7.0 ± 0.6
FC(F)/C=C/C1CC1  12.2 ± 0.6

C1=C(C2CC2)CCC1  0.0
C1=CC(C2CC2)CC1  2.0 ± 0.3
C/C=C/C=C/C1CC1  13.0 ± 0.3
C=CC/C=C/CC=C  14.6 ± 0.3
C=C/C=C/CC1CC1  15.5 ± 0.3
C=CC/C=C/C1CC1  19.8 ± 0.3
C[C@H]1C[C@@H]1C=C1CC1  32.9 ± 0.3

N#CC1=CCCC1C=O  0.0
N#CC1=CCCOC=C1  11.0 ± 0.7
CC/C=C(\C#N)C=C=O  13.9 ± 0.6
N#C/C(=C/C=O)C1CC1  23.0 ± 0.6
N#CC(/C=C\O)=C1CC1  38.4 ± 0.6
N#CC(=C=CO)C1CC1  47.4 ± 0.6